Easiest reactions found, calculated (gas phase, no zero-point energy; relative to separate molecules; products apart, ions in contact; closed-shell steps only)

Start: CCN(N)C(=O)C(S)S
1. CC/[N+](N)=C(\O)C([S-])S; ΔE +18.3 ± 0.6 kcal/mol, barrier 32.7 ± 0.6 kcal/mol
2. CC/[N+](N)=C(/O)C([S-])S; ΔE +21.4 ± 0.6 kcal/mol, barrier 39.6 ± 0.6 kcal/mol
3. CCN(N)C(=O)C=S.S; ΔE +21.3 ± 0.6 kcal/mol, barrier 42.2 ± 0.6 kcal/mol  (loss of hydrogen sulfide)
4. CCN(N)C(O)=C(S)S; ΔE +20.1 ± 0.6 kcal/mol, barrier 57.8 ± 0.6 kcal/mol  ([1,3] hydrogen shift)
5. C=C.N/N=C(\O)C(S)S; ΔE +30.3 ± 0.6 kcal/mol, barrier 62.4 ± 0.6 kcal/mol  (loss of ethylene)

Start: C=NC(C)=C=O.SCSCBr
1. C/N=C(/C)C(=O)SCSCBr; ΔE -37.5 ± 0.8 kcal/mol, barrier 29.1 ± 0.8 kcal/mol  (addition)
2. C[N-]C(C)=C=O.SC/[S+]=C\Br; ΔE +42.3 ± 2.2 kcal/mol, barrier 47.3 ± 2.1 kcal/mol  (hydrogen transfer between molecules)
3. C/N=C(/C)C(=O)C(Br)SCS; ΔE -29.0 ± 0.8 kcal/mol, barrier 49.5 ± 0.8 kcal/mol  (addition)
4. C/C(C=O)=N/CC(Br)SCS; ΔE -26.1 ± 0.8 kcal/mol, barrier 49.8 ± 2.2 kcal/mol  (addition)
5. C=N[C@@H](C)C(=O)[C@@H](S)SCBr; ΔE -28.2 ± 0.8 kcal/mol, barrier 64.3 ± 0.8 kcal/mol  (addition)
6. CC(=C=O)NCC(Br)SCS; ΔE -17.0 ± 0.8 kcal/mol, barrier 87.1 ± 0.8 kcal/mol  (addition)

Start: C=C[C@@H](CC)[C@@](C)(F)CN
1. CC[C@@H]1[C@H](C)NC[C@]1(C)F; ΔE -13.2 ± 0.7 kcal/mol, barrier 56.5 ± 0.7 kcal/mol
2. C=C/C(CC)=C(\C)CN.F; ΔE +14.6 ± 0.7 kcal/mol, barrier 59.4 ± 0.7 kcal/mol  (loss of hydrogen fluoride)
3. C/C=C/C(C)(F)CN.C=C; ΔE +24.7 ± 0.7 kcal/mol, barrier 83.1 ± 2.1 kcal/mol  (loss of ethylene)
4. CC[C@@H]1CCC[C@]1(F)CN; ΔE -16.6 ± 0.7 kcal/mol, barrier 104.2 ± 0.7 kcal/mol
5. C#C.CCCC(C)(F)CN; ΔE +37.4 ± 0.7 kcal/mol, barrier 119.7 ± 0.7 kcal/mol  (loss of acetylene)

Start: C/C=C\C#CCl.C=N[C@@H]1C2=C[C@@H]21
1. C=N[C@H]1C=C[C@@]12[C@H](C#CCl)[C@@H]2C; ΔE -61.9 ± 0.8 kcal/mol, barrier 5.8 ± 0.8 kcal/mol
2. C=N[C@H]1C=C[C@@]12C(Cl)=C2/C=C\C; ΔE -62.4 ± 0.8 kcal/mol, barrier 16.8 ± 0.8 kcal/mol

Start: NC1(O)NCC1=O
1. N.O=C1CNC1=O; ΔE -0.5 ± 0.5 kcal/mol, barrier 37.7 ± 0.5 kcal/mol  (loss of ammonia)
2. NC1=NCC1=O.O; ΔE +6.9 ± 0.5 kcal/mol, barrier 47.2 ± 0.5 kcal/mol  (loss of water)
3. N=C1NCC1=O.O; ΔE +9.2 ± 0.5 kcal/mol, barrier 48.9 ± 0.5 kcal/mol  (loss of water)
4. N=C(O)C(=O)CN; ΔE -17.4 ± 0.5 kcal/mol, barrier 49.1 ± 0.5 kcal/mol

Start: CN[C@@]12C[C@@H](C[C@H]1C)S2
1. C/N=C1\C[C@H](S)C[C@H]1C; ΔE -7.5 ± 0.6 kcal/mol, barrier 32.1 ± 0.6 kcal/mol
2. C=CCC(C)C(=S)NC; ΔE -5.7 ± 0.6 kcal/mol, barrier 53.7 ± 2.1 kcal/mol
3. C/N=C1/S[C@@H](C)C[C@H]1C; ΔE -11.0 ± 0.6 kcal/mol, barrier 93.8 ± 0.6 kcal/mol

Start: C=C([SiH2-])C=[OH+]
1. O/C=C1\C[SiH2]1; ΔE -27.8 ± 0.4 kcal/mol, barrier 8.5 ± 2.0 kcal/mol  (ring closure (ring of 3))
2. CC(=[SiH2])C=O; ΔE -35.9 ± 0.4 kcal/mol, barrier 17.1 ± 2.0 kcal/mol  ([1,4] hydrogen shift)
3. C=C1[SiH2]C1O; ΔE -13.6 ± 0.3 kcal/mol, barrier 20.1 ± 0.3 kcal/mol  (ring closure (ring of 3))

Start: C[C@@H](S)[C@](C)(O)C(F)=C=O
1. C[C@H]1SC(=O)[C@H](F)[C@@]1(C)O; ΔE -40.8 ± 0.7 kcal/mol, barrier 28.4 ± 0.8 kcal/mol
2. C[C@H]1S[C@](F)(C=O)[C@@]1(C)O; ΔE -17.7 ± 0.7 kcal/mol, barrier 35.6 ± 2.1 kcal/mol
3. C[C@]1(O)[C@@](C)(S)[C@@]1(F)C=O; ΔE -4.8 ± 0.7 kcal/mol, barrier 44.8 ± 0.7 kcal/mol
4. C[C@@H](S)[C@]1(C)OC(=O)[C@H]1F; ΔE -27.4 ± 0.7 kcal/mol, barrier 53.7 ± 0.7 kcal/mol
5. CC(=O)C(C)S.OC#CF; ΔE +49.1 ± 0.7 kcal/mol, barrier 57.2 ± 0.7 kcal/mol
6. C/C(O)=C(/F)C=O.C=CS; ΔE +6.4 ± 0.7 kcal/mol, barrier 59.9 ± 0.7 kcal/mol
7. C[C@@H](S)[C@]1(C)O[C@@H]1F.[C-]#[O+]; ΔE -7.9 ± 0.7 kcal/mol, barrier 60.8 ± 0.8 kcal/mol  (loss of carbon monoxide)
8. CC(=O)C(C)S.O=C=CF; ΔE +13.7 ± 0.7 kcal/mol, barrier 65.6 ± 0.7 kcal/mol
9. C/C(O)=C(\C)S.OC#CF; ΔE +55.9 ± 0.7 kcal/mol, barrier 71.3 ± 0.7 kcal/mol

Start: N#CN(Br)CF.N=C1CNSC1
1. N=C(NC1=CNSC1)N(Br)CF; ΔE -19.5 ± 0.8 kcal/mol, barrier 29.1 ± 0.8 kcal/mol  (addition)
2. N=C(NC1=CSNC1)N(Br)CF; ΔE -22.1 ± 0.8 kcal/mol, barrier 30.3 ± 0.8 kcal/mol  (addition)
3. N=C1CSN(C(=N)N(Br)CF)C1; ΔE -21.6 ± 0.8 kcal/mol, barrier 43.0 ± 0.8 kcal/mol  (addition)
4. FCNC1(N=C=NBr)CNSC1; ΔE -18.8 ± 0.9 kcal/mol, barrier 60.4 ± 0.9 kcal/mol

Start: CCC(N)=C=NCO
1. C=O.CCC(N)C#N; ΔE -10.3 ± 0.6 kcal/mol, barrier 24.9 ± 0.6 kcal/mol  (loss of formaldehyde)
2. CCC(N)(C#N)CO; ΔE -31.1 ± 0.6 kcal/mol, barrier 44.0 ± 2.1 kcal/mol  ([1,3] shift of a group)
3. NC1=[C-][NH+](CO)CC1; ΔE +25.7 ± 0.6 kcal/mol, barrier 60.4 ± 2.1 kcal/mol
4. CC=C=C=NCO.N; ΔE +25.5 ± 0.6 kcal/mol, barrier 76.6 ± 0.6 kcal/mol  (loss of ammonia)

Start: CC[C@@H]1O[C@@]1(F)/C(O)=N\F
1. CC[C@@H]1O[C@@]1(F)C(=O)NF; ΔE -1.8 ± 0.7 kcal/mol, barrier 42.5 ± 0.7 kcal/mol  ([1,3] hydrogen shift)
2. CCC(F)C(=O)F.N#CO; ΔE -53.5 ± 0.7 kcal/mol, barrier 45.3 ± 0.7 kcal/mol
3. CCC(F)C(=O)/C(O)=N\F; ΔE -16.1 ± 0.7 kcal/mol, barrier 53.0 ± 0.7 kcal/mol
4. CC/C=[O+]\[C-](F)/C(O)=N\F; ΔE +45.4 ± 0.7 kcal/mol, barrier 56.2 ± 2.1 kcal/mol  (ring opening)
5. CC[C@@H]1O[C@@]1(F)/C(F)=N\O; ΔE -6.1 ± 0.7 kcal/mol, barrier 80.2 ± 0.7 kcal/mol

Start: C=C(Cl)C(=C)CC#CC
1. CC#CCC1=C(Cl)CC1; ΔE +5.7 ± 0.6 kcal/mol, barrier 43.2 ± 0.7 kcal/mol  (ring closure (ring of 4))
2. C#CC(=C)Cl.C=C=CC; ΔE +43.0 ± 0.6 kcal/mol, barrier 74.7 ± 0.6 kcal/mol
3. C=C(Cl)C(=C)C1C=C1C; ΔE +17.6 ± 0.6 kcal/mol, barrier 75.2 ± 0.7 kcal/mol